Isomers, calculated energies in kcal/mol (gas phase, electronic energies; best shapes found; machine-learned potential)

isomer,energy
CC1C(=S)OC=C1Cl,0.0
C/C(C=S)=C(\Cl)C=O,9.7 ± 0.6
CC(=S)/C=C(/Cl)C=O,11.4 ± 0.6
CC(=C=S)C(Cl)C=O,15.4 ± 0.6

isomer,energy
O=C=CC/C=N\O,0.0
C=CN(O)C=C=O,20.6 ± 0.5
C=C1OC2CN2O1,23.8 ± 0.5
C#CO/C(C)=N\O,37.7 ± 0.5
C#COC1CN1O,63.2 ± 0.5

isomer,energy
C#CCN(C)C=O,0.0
C=C=CO/C=N/C,18.6 ± 0.5
C=C=CO/C=N\C,21.1 ± 0.5
CN1C=C=COC1,38.4 ± 0.5

isomer,energy
O=c1ccn(CCO)cc1,0.0
O=C1C=CN2CCOC2C1,6.3 ± 0.7
O=C1C=CN2CCOC1C2,18.3 ± 0.7
OCCN1C=C=C(O)C=C1,40.2 ± 0.7
[O-]C1=C=C[N+](CCO)=CC1,73.4 ± 0.7

isomer,energy
C[C@H]1CN(O)[C@@H](F)O1,0.0
ON1CCCOC1F,2.1 ± 0.6
C=CCN(O)C(O)F,11.1 ± 0.6

isomer,energy
C=C[C@]12CC[C@H](CO1)C2,0.0
C=CC1=CC(CC)CO1,5.8 ± 0.4
C=C=C1CCC(CO)C1,18.4 ± 0.4
C=C=C1CC(CC)CO1,24.5 ± 0.4
C1=C2CCC(CC1)CO2,25.3 ± 0.4

isomer,energy
CC(=N)/C(O)=C(/C)NC(=O)[SiH3],0.0
C=C(N)/C(O)=C(\C)NC(=O)[SiH3],3.1 ± 0.8
CC(=N\C(=O)[SiH3])/C(O)=C(/C)N,7.3 ± 0.8
C/C(N)=C(\O)C(C)/N=C1/O[SiH2]1,17.2 ± 0.8

isomer,energy
C=C1COC(C)(C)O1,0.0
C=C(C)OCC(C)=O,4.1 ± 0.3
C=C(O)COC(=C)C,14.8 ± 0.3
C=C(C)OC(=C)CO,19.7 ± 0.3
C#CCOC(C)(C)O,29.6 ± 0.3

isomer,energy
CCC/C(=C\C(=N)N)CC,0.0
CC/C=C(\C=C(N)N)CC,6.1 ± 0.7
CCCC1(CC)CC(=N)N1,6.5 ± 0.7

isomer,energy
O=CN(CON=O)Cc1ccccc1,0.0
O=CN(Cc1ccccc1)C[N+](=O)[O-],0.1 ± 1.0
O=CN1CN(O)OC1c1ccccc1,7.0 ± 1.0